Easiest reactions found, calculated (gas phase, electronic energies; reactants and products apart; closed-shell steps only)

C[C@@]1(N)[C@H]2CN1P(O)CN2
1. C=C(N)C1CNP(O)CN1; Ea = 34.2 ± 0.8 kcal/mol; energy change -17.5 ± 0.7 kcal/mol
2. C=CNCP(O)/N=C(/C)N; Ea = 67.1 ± 0.7 kcal/mol; energy change -17.7 ± 0.7 kcal/mol
3. CC1(N)NCC1[NH+]1CP1[O-]; Ea = 76.0 ± 0.7 kcal/mol; energy change 14.8 ± 0.8 kcal/mol
4. N[C@H]1CN2C[C@H]1NCP2O; Ea = 86.4 ± 0.7 kcal/mol; energy change -13.1 ± 0.7 kcal/mol
5. CN1P(O)CN=CC1(C)N; Ea = 93.4 ± 0.7 kcal/mol; energy change -14.4 ± 0.7 kcal/mol

* * *

CN/C(C)=C(\Cl)CCCO
1. CN[C@@H](C)[C@]1(Cl)CCCO1; Ea = 67.8 ± 0.7 kcal/mol; energy change -11.4 ± 0.7 kcal/mol

* * *

C=NCC#CS.CSC(=O)C=S
1. C=NCC#CSS/C=C(\O)SC; Ea = 5.1 ± 0.9 kcal/mol; energy change -18.0 ± 0.8 kcal/mol
2. C=NCC(=C=S)SCC(=O)SC; Ea = 9.0 ± 0.8 kcal/mol; energy change -42.4 ± 0.8 kcal/mol
3. C=NCC1=C(S)SC=C(SC)O1; Ea = 18.0 ± 0.8 kcal/mol; energy change -38.5 ± 0.9 kcal/mol

* * *

CC#COC(N)(F)CS
1. CC=C=O.N=C(F)CS; Ea = 23.9 ± 0.6 kcal/mol; energy change -12.4 ± 0.6 kcal/mol
2. C[C@@H]1[C]O[C@](N)(F)CS1; Ea = 41.2 ± 0.6 kcal/mol; energy change 9.6 ± 0.6 kcal/mol
3. CC#COC(=N)CS.F; Ea = 45.4 ± 0.6 kcal/mol; energy change 12.1 ± 0.6 kcal/mol

* * *

CC1(F)CO1
1. CC(F)C=O; Ea = 60.7 ± 2.0 kcal/mol; energy change -13.6 ± 0.3 kcal/mol
2. CC(=O)CF; Ea = 62.4 ± 0.3 kcal/mol; energy change -17.1 ± 0.3 kcal/mol
3. C=C1CO1.F; Ea = 65.4 ± 0.3 kcal/mol; energy change 28.6 ± 0.3 kcal/mol
4. C=C(F)CO; Ea = 66.7 ± 0.3 kcal/mol; energy change -3.0 ± 0.3 kcal/mol

* * *

CNCSCS
1. C=S.CNCS; Ea = 39.8 ± 0.5 kcal/mol; energy change 23.7 ± 0.4 kcal/mol
2. C=NC.SCS; Ea = 42.6 ± 0.4 kcal/mol; energy change 18.7 ± 0.4 kcal/mol

* * *

C=C1CC1S.NC1(C=O)CO1
1. C[C@@]1(N[C@@]2(C=O)CO2)C[C@@H]1S; Ea = 48.3 ± 0.8 kcal/mol; energy change -30.0 ± 0.8 kcal/mol
2. NC1(COCC2=C(S)C2)CO1; Ea = 49.5 ± 0.8 kcal/mol; energy change 3.4 ± 0.8 kcal/mol
3. N[C@@]1(COCC2=C[C@@H]2S)CO1; Ea = 51.5 ± 0.8 kcal/mol; energy change 7.4 ± 0.8 kcal/mol

* * *

C[C@@H]1C[C@H](Cl)N=N[SiH2]1
1. CC([SiH3])CC(Cl)=[N+]=[N-]; Ea = 56.3 ± 0.6 kcal/mol; energy change 23.2 ± 0.6 kcal/mol

* * *

CC(N)C(F)F.O/N=C1\CCO1
1. C=C.CC([NH2+]/C([O-])=N\O)C(F)F; Ea = 57.4 ± 0.9 kcal/mol; energy change 6.6 ± 0.8 kcal/mol

* * *

C[C@@H](F)C(C)(C)[C@H](O)F
1. CC(F)C(C)(C)C=O.F; Ea = 45.8 ± 0.6 kcal/mol; energy change 12.7 ± 0.6 kcal/mol
2. CC(C)C(C)F.O=CF; Ea = 91.2 ± 0.6 kcal/mol; energy change 10.6 ± 0.6 kcal/mol
3. C=CF.CC(C)C(O)F; Ea = 116.8 ± 0.7 kcal/mol; energy change 29.6 ± 0.6 kcal/mol

* * *

CC(C)[C@@H]1O[C@H]1S
1. CC(C)C(O)C=S; Ea = 36.4 ± 0.5 kcal/mol; energy change -13.5 ± 0.5 kcal/mol
2. CC(C)CC(=O)S; Ea = 63.7 ± 2.1 kcal/mol; energy change -31.9 ± 0.5 kcal/mol

* * *

CCN(C)SC
1. C.C=[N+]([S-])CC; Ea = 62.0 ± 2.0 kcal/mol; energy change 17.1 ± 0.4 kcal/mol
2. C=C.CNSC; Ea = 73.7 ± 0.4 kcal/mol; energy change 22.7 ± 0.4 kcal/mol